[4+2] cycloaddition, calculated barrier and reaction energy (gas phase, no zero-point energy; relative to separate molecules; machine-learned potential)

barrier, reaction energy in kcal/mol
- CC(=S)/N=C/Br.N=CSC1=CN1 → CC1=N[C@H](Br)[C@@H]2N[C@]2(SC=N)S1: 0 ± 1, -81 ± 1
- C=NC(=N)CC.C=c1ooc(=S)c1=C → C=C1OOC(=S)C12CCN=C(CC)N2: 9 ± 1, -43 ± 1
- C/C(N=O)=N\S.C/C=C/C=C=S → C/C=C/C1ON=C(C)N(S)C1=S: 21 ± 2, -52 ± 2
- C=NC(=N)Cl.O=C=C(Br)C1=NOO1 → O=C1NC(Cl)=NCC1(Br)C1=NOO1: 23 ± 1, -63 ± 1
- C#CC1=C(C)OO1.SC#CC#CBr → CC12OOC1=C=CC(C#CS)=C2Br: 29 ± 1, -37 ± 1
- C=C(C)N[SiH3].Cc1ccoc1C → CC1=C[C@H]2C[C@](C)(N[SiH3])[C@]1(C)O2: 29 ± 1, -9 ± 1